Calculated reactions, lowest barriers found (electronic energies, gas phase; products apart; machine-learned potential, ±0.7 kcal/mol)

{
  "reactant": "COC1(N)CCC(C)(C)O1",
  "reactions_kcal_mol": [
    {
      "product": "CC1(C)CCC(=N)O1.CO",
      "barrier": 49.8,
      "reaction_energy": 11.5,
      "type": "loss of methanol"
    },
    {
      "product": "COC(=N)CCC(C)(C)O",
      "barrier": 51.4,
      "reaction_energy": 4.6
    },
    {
      "product": "C=C(C)CCC(N)(O)OC",
      "barrier": 67.4,
      "reaction_energy": 14.7
    },
    {
      "product": "COC(N)(O)CC=C(C)C",
      "barrier": 84.3,
      "reaction_energy": 12.3
    },
    {
      "product": "CCC(C)(C)OC(=N)OC",
      "barrier": 97.0,
      "reaction_energy": 7.8
    },
    {
      "product": "C=C(C)OC(N)(CC)OC",
      "barrier": 109.7,
      "reaction_energy": 21.0
    },
    {
      "product": "CO[C@@]1(N)CCC[C@H](C)O1",
      "barrier": 130.3,
      "reaction_energy": 0.7
    }
  ]
}